Easiest reactions found, calculated (electronic energies, gas phase; reactants and products apart)

reaction, barrier, reaction energy (kcal/mol)
CC#CNC(N)S>>CC=C=N.NC=S,27.7 ± 0.6,-7.2 ± 0.5
CC#CNC(N)S>>CC#CN.NC=S,35.9 ± 0.5,3.5 ± 0.5
CC#CNC(N)S>>CC=C=N.N=CS,38.5 ± 0.5,3.9 ± 0.5
C/N=C1/CC=N1.NC(N)N1CS1>>C/N=C(/CC=N)NC(N)N1CS1,42.2 ± 0.8,-33.0 ± 0.8
C/N=C1/CC=N1.NC(N)N1CS1>>C/N=C1/CC2SCN(C(N)N)N12,43.1 ± 2.2,-36.5 ± 0.8
C=NCONC.OC/C=C(/O)F>>CNOCNCC(CO)C(=O)F,-0.9 ± 0.8,-44.4 ± 0.8
C=NCONC.OC/C=C(/O)F>>CNO/C=N\CC(O)(F)CCO,37.4 ± 0.9,-43.1 ± 0.8